Easiest computed reactions found for COC(=O)C1=CC(=O)C=CC1=O, by partner (gas phase, no zero-point energy; relative to separate molecules; from a machine-learned potential, ±1 kcal/mol)

| partner | products | barrier (kcal/mol) | reaction energy (kcal/mol) |
|---|---|---|---|
| methanethiol | COC(=O)[C@@H]1C(=O)C=CC(=O)[C@H]1SC | 40 | -20 |
| nitric acid | COC(=O)C1=CC(=O)[C@@H]2ON(O)O[C@@H]2C1=O | 34 | 3 |
| hydrogen bromide | COC(O)(Br)C1=CC(=O)C=CC1=O | 14 | -2 |
| formaldehyde oxide | COC(=O)[C@@]12COO[C@@H]1C(=O)C=CC2=O | -5 | -58 |
| hydrogen cyanide | COC1=C2C(=O)C=CC(=O)C2N=CO1 | 33 | 4 |
| pyridine | COC(=O)[C@@]12C(=O)C=CC(=O)[C@@H]1[C@@H]1C=C[C@H]2C=N1 | 24 | -4 |